Loss of hydrogen fluoride, calculated (gas phase, electronic energies; products apart; closed-shell steps only; from a machine-learned potential, ±3 kJ/mol)

reaction energy, barrier in kJ/mol
CO[C@H](C)[C@@H](Cl)C(O)(O)F>>CO[C@H](C)[C@@H](Cl)C(=O)O.F  10  139
N[C@]1(F)C=N[C@](F)(Br)C1>>F.NC1=CC(F)(Br)N=C1  63  195
CC1=CC[C@H](C)[C@]1(C)F>>C=C1C(C)=CCC1C.F  57  215
O=C1SC[C@]12C[C@]2(O)F>>F.O=C1CC12CSC2=O  79  221
CC1=CC(F)C(=O)C1>>CC1=CC(=O)C=C1.F  43  231
CC(F)C(N)(N)CO>>C=CC(N)(N)CO.F  79  247
OC1=NCCC(F)C1=S>>F.OC1=NCC=CC1=S  13  250
CC[C@H](Br)[C@](C)(F)CO>>C=C(CO)C(Br)CC.F  67  265
CC[C@H](Br)[C@](C)(F)CO>>CC/C(Br)=C(\C)CO.F  66  269
C[C@H](O)OCC[C@](C)(F)Br>>C/C(Br)=C\COC(C)O.F  72  278
FCC1CN=NN1>>C=C1CN=NN1.F  35  286
C[C@H](F)O[C@@H]1CC[C@H]1F>>C[C@H](F)O[C@H]1C=CC1.F  87  292
N=C(O)CC(F)(F)F>>F.N=C(O)C=C(F)F  125  308
C/C(F)=C/C1=NCCC1>>C=C=CC1=NCCC1.F  117  313
FC(F)(F)C1CN=NN1>>F.FC(F)=C1CN=NN1  136  340